Calculated reactions, lowest barriers found (gas phase, electronic energies; relative to separate molecules; from a machine-learned potential, ±0.03 eV)

C=P(C)(C)C.CC(C)C1CO1

| product | barrier (eV) | reaction energy (eV) | kind |
|---|---|---|---|
| CC(C)C1COP(C)(C)(C)C1 | 1.72 | -2.41 |  |

C=P(C)(C)C.CS(=O)C1CO1

| product | barrier (eV) | reaction energy (eV) | kind |
|---|---|---|---|
| CSOP(C)(C)(C)CCC=O | 0.25 | -2.36 |  |